Computed activation energies (gas phase, no zero-point energy; relative to separate molecules; ±0.7 kcal/mol)

BCC1(F)CO1.OC1(F)CP1

| product | barrier (kcal/mol) |
|---|---|
| BCC1(F)CO[PH]12CC2(O)F | 52.8 |

CCNC(C)N.O=C(S)C1BC1

| product | barrier (kcal/mol) |
|---|---|
| CCN[C@@H](N)CB[C@@H](C)C(=O)S | 9.7 |

C=C[C@@](C)(F)[C@@](N)(O)CC

| product | barrier (kcal/mol) |
|---|---|
| C=CC(C)(F)C(=O)CC.N | 44.6 |
| C/C=C(\C)F.CCC(=N)O | 54.1 |
| C=CC(C)(F)C(=N)CC.O | 56.8 |